Computed reactions and their energies (gas phase, no zero-point energy; products apart; closed-shell steps only)

**CCC[Si](C)(C)C**
→ C=CC.C[SiH](C)C: reaction energy 31.0 ± 0.5 kcal/mol
→ C=[Si](C)C.CCC: reaction energy 51.3 ± 0.5 kcal/mol
→ C.C=[Si](C)CCC: reaction energy 51.2 ± 0.5 kcal/mol
→ C.CCC=[Si](C)C: reaction energy 50.2 ± 0.5 kcal/mol
→ C.CC1C[Si]1(C)C: reaction energy 39.8 ± 0.5 kcal/mol

* * *

**FCCCCCCl**
→ C=CCCCF.Cl: reaction energy 18.9 ± 0.5 kcal/mol
→ C=CCCCCl.F: reaction energy 12.6 ± 0.5 kcal/mol
→ Cl.FCCC1CC1: reaction energy 24.6 ± 0.5 kcal/mol
→ Cl.FC1CCCC1: reaction energy 0.1 ± 0.5 kcal/mol
→ Cl.FCC1CCC1: reaction energy 22.7 ± 0.5 kcal/mol
→ C=CCCCl.CF: reaction energy 27.0 ± 0.5 kcal/mol

* * *

**C[C@H](N)[C@H]1O[C@H](O)C1=S**
→ CC=N.OC1OC=C1S: reaction energy 27.2 ± 0.6 kcal/mol
→ C[C@H](N)[C@@H](O)C(=S)C=O: reaction energy -14.4 ± 0.6 kcal/mol
→ C[C@H](N)[C@H]1O[C@]2(O)S[C@H]12: reaction energy 5.0 ± 0.6 kcal/mol
→ CC(N)C=O.OC=C=S: reaction energy 22.2 ± 0.6 kcal/mol

* * *

**F[C@H]1CN[C@@H](F)O1**
→ F.FC1CN=CO1: reaction energy 7.8 ± 0.5 kcal/mol
→ F.O=CC/N=C/F: reaction energy 22.9 ± 0.5 kcal/mol
→ OC(F)C/N=C\F: reaction energy 7.1 ± 0.5 kcal/mol
→ F.FC1NC=CO1: reaction energy 17.1 ± 0.5 kcal/mol
→ OC(F)N/C=C\F: reaction energy 13.9 ± 0.5 kcal/mol

* * *

**CC(C)(C)CCCC=O**
→ C=CC(C)(C)C.C=CO: reaction energy 32.2 ± 0.4 kcal/mol
→ CC(C)(C)CC/C=C/O: reaction energy 8.6 ± 0.4 kcal/mol
→ C=CCC(C)(C)C.C=O: reaction energy 31.0 ± 0.4 kcal/mol
→ C=C=O.CCC(C)(C)C: reaction energy 21.1 ± 0.4 kcal/mol
→ CC(C)(C)C1CCCO1: reaction energy 0.1 ± 0.4 kcal/mol
→ C=CC=O.CC(C)(C)C: reaction energy 20.6 ± 0.4 kcal/mol
→ CCCC(C)(C)CC=O: reaction energy 1.3 ± 0.4 kcal/mol
→ CCCC(C)(C)C.[C-]#[O+]: reaction energy 0.0 ± 0.4 kcal/mol
→ C=C(C)C.CCCC=O: reaction energy 22.1 ± 0.4 kcal/mol

* * *

**CP(C)CCCOC(F)(F)F**
→ C=CCP(C)C.OC(F)(F)F: reaction energy 14.6 ± 0.8 kcal/mol
→ CP1CCCC1.OC(F)(F)F: reaction energy -1.3 ± 0.8 kcal/mol

* * *

**CC1=C(CN)[C@H](Cl)[C@@H](O)O1**
→ CC(=O)[C@H](CN)[C@H](Cl)C=O: reaction energy -0.8 ± 0.7 kcal/mol
→ C/C(O)=C(\CN)C(Cl)C=O: reaction energy 9.3 ± 0.7 kcal/mol
→ C=N.CC1=C[C@H](Cl)[C@@H](O)O1: reaction energy 24.3 ± 0.7 kcal/mol

* * *

**N#CCCCCCC(=O)O**
→ C=C=N.C=CCCC(=O)O: reaction energy 51.1 ± 0.7 kcal/mol
→ N#CCCCCC=C(O)O: reaction energy 25.7 ± 0.7 kcal/mol
→ CCCCCC#N.O=C=O: reaction energy -4.6 ± 0.7 kcal/mol
→ N#CCCCCC=C=O.O: reaction energy 38.3 ± 0.7 kcal/mol
→ O=C(O)CCC1CC[C]N1: reaction energy 39.4 ± 0.7 kcal/mol
→ N=C=CCCCCC(=O)O: reaction energy 27.4 ± 0.7 kcal/mol
→ N=C1CCCC1CC(=O)O: reaction energy -0.2 ± 0.7 kcal/mol